Computed reactant, transition state and product (gas phase, electronic energies; ±0.02 eV)

COP(C)C(C)F → C=CP(C)OC.F (loss of hydrogen fluoride)

Start (Å)
C -0.601 -1.339 1.360
O -1.368 -0.248 0.852
P -0.698 1.096 0.221
C 0.646 1.520 1.386
C 0.351 0.458 -1.169
C -0.436 -0.427 -2.132
F 1.493 -0.244 -0.736
H -0.151 -1.078 2.318
H -1.294 -2.164 1.507
H 0.180 -1.636 0.665
H 0.209 1.836 2.333
H 1.188 2.368 0.966
H 1.350 0.708 1.550
H 0.734 1.347 -1.676
H 0.039 -1.406 -2.160
H -1.467 -0.563 -1.812
H -0.436 -0.021 -3.140

Saddle point (Å), 2.25 eV above the start
C -0.804 -1.225 1.316
O -1.512 -0.068 0.830
P -0.730 1.216 0.254
C 0.742 1.438 1.298
C 0.023 0.668 -1.266
C -0.440 -0.393 -2.072
F 1.598 -0.613 -0.681
H -0.430 -1.029 2.319
H -1.531 -2.031 1.354
H 0.027 -1.479 0.661
H 0.429 1.672 2.314
H 1.295 2.290 0.903
H 1.378 0.556 1.256
H 0.751 1.357 -1.680
H 0.563 -0.924 -1.581
H -1.337 -0.905 -1.749
H -0.284 -0.322 -3.141

Product (Å), 0.23 eV from the start
C -0.952 -1.159 1.220
O -1.645 0.008 0.781
P -0.876 1.342 0.249
C 0.658 1.419 1.252
C -0.135 0.798 -1.318
C -0.531 -0.255 -2.046
F 2.108 -1.234 -0.684
H -0.521 -0.994 2.207
H -1.690 -1.956 1.281
H -0.162 -1.450 0.531
H 0.395 1.636 2.286
H 1.246 2.259 0.877
H 1.268 0.519 1.204
H 0.613 1.473 -1.730
H 1.377 -0.818 -1.076
H -1.295 -0.929 -1.679
H -0.120 -0.453 -3.026

Changing bonds at start, saddle and product (Å; atoms numbered as listed): C5-F7 1.41, 2.11, 3.09; C6-H15 1.09, 1.24, 2.21; F7-H15 2.34, 1.41, 0.93